Isomers by computed energy, kcal/mol (electronic energies, gas phase; best shapes found; machine-learned potential, ±0.6 kcal/mol)

isomer,energy
FCC1=CC=CC1,0.0
C=C1CC=CC1F,3.9
C=C1CC=C1CF,28.3
FC[C@]12C=C[C@H]1C2,46.5
FCC1=C[C@H]2C[C@@H]12,46.6

---

isomer,energy
CC1(F)CNCC(=O)C1,0.0
CC1(F)CNC=C(O)C1,8.2
C=N/C=C(/O)CC(C)F,24.5
CC(C)(F)CNC=C=O,27.5

---

isomer,energy
CCC(=N)C/C=C(/S)CN,0.0
C/C=C(/N)C/C=C(/S)CN,4.5
C/C=C(/[NH3+])[CH-]/C=C(/S)CN,47.3

---

isomer,energy
CC(=O)OC#CC#CBr,0.0
Cc1oc(C#CBr)[c-][o+]1,24.6
CC(=O)OC1=C=C=C1Br,54.2